Calculated reactions (electronic energies, gas phase; relative to separate molecules; closed-shell steps only; machine-learned potential)

# O=C(O)CC/C=[NH+]/[B-](F)(F)F
→ F.O=C(O)CC/C=N/B(F)F: barrier 46.9 ± 0.8 kcal/mol
→ OC1(O)CCC=[N+]1[B-](F)(F)F: barrier 50.9 ± 0.8 kcal/mol
→ O=C1CCC([NH2+][B-](F)(F)F)O1: barrier 54.3 ± 0.8 kcal/mol
→ O.O=C1CCC=[N+]1[B-](F)(F)F: barrier 60.0 ± 0.8 kcal/mol
→ CC/C=[NH+]/[B-](F)(F)F.O=C=O: barrier 81.3 ± 0.8 kcal/mol
→ O.O=C=CC/C=[NH+]/[B-](F)(F)F: barrier 84.0 ± 0.8 kcal/mol

# CC(=S)OCCl.O=CC1OO1
→ C=C(OCCl)SC(O)C1OO1: barrier 28.0 ± 0.8 kcal/mol

# CC1=CC2CN(C1)/C2=C\CS
→ CC1=C[C@@H]2C[C@H](CS)C2=NC1: barrier 44.6 ± 2.1 kcal/mol

# C=CNC(O)=C=NC(=O)OC
→ C/C=[NH+]\C([O-])=C=NC(=O)OC: barrier 27.8 ± 0.8 kcal/mol
→ CO/C([O-])=N/C1=C(O)[NH+]=CC1: barrier 46.3 ± 0.8 kcal/mol

# C#CCOC#C/N=C/C
→ C=C=CC(=C=O)/N=C/C: barrier 17.6 ± 0.7 kcal/mol

# C=C1SC(S)C1=C
→ C=C(C=S)C(C)=S: barrier 46.3 ± 0.5 kcal/mol
→ C=C1SC1(C)C=S: barrier 49.5 ± 0.5 kcal/mol
→ SC1SC2=C1CC2: barrier 68.0 ± 0.5 kcal/mol

# CC1=N[C]CC1.OC[SiH](O)O
→ CC1=N[C@@H](O[Si@@H](O)CO)CC1: barrier -6.5 ± 0.8 kcal/mol
→ CC1CC[C]N1[Si](O)(O)CO: barrier 5.4 ± 0.8 kcal/mol
→ C[C@@]1(O[Si@@H](O)CO)CC[C]N1: barrier 25.3 ± 0.8 kcal/mol

# CC1=CNCN=C1C
→ C=N/C(C)=C(/C)C=N: barrier 29.0 ± 0.6 kcal/mol
→ CC1=C(C)NCN=C1: barrier 50.3 ± 0.6 kcal/mol
→ CC1=C(C)N=CNC1: barrier 53.6 ± 0.6 kcal/mol
→ C=C1NCNC=C1C: barrier 64.1 ± 0.6 kcal/mol
→ CC1=C(C)N2CN2C1: barrier 69.2 ± 0.6 kcal/mol

# CC(CN)C(C)(O)O
→ CC(=O)C(C)CN.O: barrier 41.5 ± 0.6 kcal/mol
→ C/C(O)=C(/C)CN.O: barrier 70.5 ± 0.6 kcal/mol
→ C/C(O)=C(\C)CN.O: barrier 71.4 ± 0.6 kcal/mol
→ C.CC(CN)C(=O)O: barrier 78.6 ± 0.6 kcal/mol
→ CC(=O)O.CCCN: barrier 82.8 ± 0.6 kcal/mol
→ C=N.CCC(C)(O)O: barrier 106.7 ± 0.6 kcal/mol

# C[C@@](N)(O)[C@@H](O)ON
→ CC(=O)C(O)ON.N: barrier 43.8 ± 0.6 kcal/mol
→ CC(N)(O)C=O.NO: barrier 54.1 ± 0.6 kcal/mol
→ CC(=N)C(O)ON.O: barrier 61.0 ± 0.6 kcal/mol
→ C.NOC(O)C(N)=O: barrier 83.5 ± 0.6 kcal/mol

# O[C@@H]1O[C@]1(Cl)CF
→ O=C(CF)C(O)Cl: barrier 34.4 ± 0.5 kcal/mol
→ O=CC(O)(Cl)CF: barrier 39.0 ± 0.5 kcal/mol
→ OC(O)/C(Cl)=C/F: barrier 64.2 ± 0.5 kcal/mol
→ O=C1OC1(Cl)CF.[H][H]: barrier 94.9 ± 0.5 kcal/mol

# O=CCN1C=N1
→ N=C=NCC=O: barrier 22.6 ± 2.0 kcal/mol
→ [C-]#[N+]NCC=O: barrier 44.5 ± 0.4 kcal/mol
→ C=CON1C=N1: barrier 46.9 ± 0.4 kcal/mol